Calculated reaction energies (gas phase, no zero-point energy; products apart; from a machine-learned potential, ±3 kJ/mol)

COC(=O)C(C)=C=NC(C)S
1. CC=S.COC(=O)C(C)C#N; ΔE +3 kJ/mol
2. CCSC(C)(C#N)C(=O)OC; ΔE -78 kJ/mol
3. CO/C(O)=C1/C/C1=N\C(C)S; ΔE +190 kJ/mol